Computed reactions, easiest found (electronic energies, gas phase; products apart; closed-shell steps only; machine-learned potential)

**C=C(OC)C(C)C(=O)NC**

| product | barrier (kcal/mol) | reaction energy (kcal/mol) |
|---|---|---|
| C/C=C(/C)OC.CN=C=O | 48.9 ± 0.7 | 21.7 ± 0.7 |
| CCC(=O)C(C)C(=O)NC | 75.8 ± 0.7 | -21.7 ± 0.7 |
| C#CC(C)C(=O)NC.CO | 82.4 ± 0.7 | 34.9 ± 0.7 |
| C=C(CC)OC.CN=C=O | 88.1 ± 0.7 | 19.0 ± 0.7 |

**C=C(N)C1(OC)CCCC1**

| product | barrier (kcal/mol) | reaction energy (kcal/mol) |
|---|---|---|
| CO[C@]12CCC[C@H]1[C@@]2(C)N | 74.1 ± 0.8 | 11.9 ± 0.7 |
| [CH-]=C([NH3+])C1(OC)CCCC1 | 76.8 ± 0.7 | 69.7 ± 0.7 |
| C=C(N)[C@H]1CCC[C@H]1OC | 89.2 ± 0.7 | 1.0 ± 0.7 |

**CC(=O)[C@]1(C=N)C[C@@H]1O**

| product | barrier (kcal/mol) | reaction energy (kcal/mol) |
|---|---|---|
| C/C(O)=C(\C=N)CC=O | 11.5 ± 0.6 | -6.5 ± 0.6 |
| CC(=O)C(/C=C/O)=C/N | 57.6 ± 0.7 | -10.8 ± 0.6 |
| CC(=O)/C(=C\N)CC=O | 61.2 ± 0.6 | -19.2 ± 0.6 |
| C[C@@]1(O)N=C[C@]12C[C@@H]2O | 86.1 ± 0.7 | 25.7 ± 0.6 |

**O=C1NCC1CCl**

| product | barrier (kcal/mol) | reaction energy (kcal/mol) |
|---|---|---|
| C=CCCl.N=C=O | 53.5 ± 0.5 | 10.8 ± 0.5 |
| C=[NH+]/C([O-])=C\CCl | 58.3 ± 0.5 | 41.9 ± 0.5 |
| C=CCNC(=O)Cl | 58.6 ± 0.5 | -3.3 ± 0.5 |
| O=C1CC(Cl)CN1 | 64.1 ± 0.5 | -19.0 ± 0.5 |
| C=C1CNC1=O.Cl | 65.2 ± 0.5 | 20.9 ± 0.5 |
| C=N.O=C=CCCl | 66.3 ± 0.5 | 40.1 ± 0.5 |
| O=C1NCCC1Cl | 75.3 ± 0.5 | -17.4 ± 0.5 |
| NCC(=C=O)CCl | 84.0 ± 0.5 | 16.6 ± 0.5 |
| OC1=C(CCl)CN1 | 91.0 ± 0.5 | 30.6 ± 0.5 |

**O=C1CC([SiH3])N1**

| product | barrier (kcal/mol) | reaction energy (kcal/mol) |
|---|---|---|
| C=C[SiH3].N=C=O | 46.9 ± 0.4 | 7.2 ± 0.4 |
| C=C([O-])/[NH+]=C/[SiH3] | 51.7 ± 0.4 | 32.4 ± 0.4 |
| OC1=NC([SiH3])C1 | 62.5 ± 0.4 | 14.3 ± 0.4 |
| C=C=O.N=C[SiH3] | 63.6 ± 0.5 | 36.1 ± 0.4 |
| O=C1CC([SiH2-])[NH2+]1 | 64.8 ± 0.4 | 59.6 ± 0.4 |
| OC1=CC([SiH3])N1 | 86.1 ± 0.4 | 29.9 ± 0.4 |
| O=CN1CC1[SiH3] | 95.3 ± 2.0 | 19.3 ± 0.4 |

**B[C@H](Cl)[C@H](C)CC**

| product | barrier (kcal/mol) | reaction energy (kcal/mol) |
|---|---|---|
| CCC(C)BCCl | 43.7 ± 0.5 | -6.1 ± 0.5 |
| BCCC(C)CCl | 47.8 ± 0.5 | 1.2 ± 0.5 |
| BCC(C)(Cl)CC | 61.8 ± 0.6 | -3.2 ± 0.5 |
| CCC(C)CBCl | 64.2 ± 0.5 | -37.5 ± 0.5 |
| B.C[C@H]1[C@@H](C)[C@H]1Cl | 68.2 ± 0.5 | 42.3 ± 0.5 |